Calculated reactions, lowest barriers found (gas phase, electronic energies; products apart; closed-shell steps only)

reaction, barrier, reaction energy (kJ/mol)
C/C=C(/NC)C(C)(C)SCC -> C=CC(NC)=C(C)C.CCS | 243 ± 3 | 82 ± 3
C/C=C(/NC)C(C)(C)SCC -> C=C(C)/C(=C\C)NC.CCS | 250 ± 9 | 75 ± 3